Loss of formaldehyde: 10 computed examples (electronic energies, gas phase; closed-shell steps only)

barrier in kJ/mol
CNC(CCO)=C(Cl)Cl → C=C(NC)C(Cl)Cl.C=O: 150 ± 3
CONC/N=N\CO → C=O.CONCN=N: 172 ± 2
CN(S)CO → C=O.CNS: 197 ± 2
COCC1=CCC1 → C=C1CCC1.C=O: 206 ± 2
C/N=C(\C)C(Cl)(CO)C(=O)Cl → C/N=C(C)/C(Cl)=C(/O)Cl.C=O: 211 ± 3
COC1C=CC1 → C1=CCC1.C=O: 212 ± 1
CN1C=C=CCC1CO → C=O.CN1C=C=CCC1: 358 ± 3
COC1=CCOC(Br)=N1 → BrC1N=C=CCO1.C=O: 371 ± 3
CC(CN)(CCO)ON → C=O.CC(C)(CN)ON: 390 ± 3
NCN(C=O)CC(N)=S → C=O.NC/N=C\C(N)=S: 395 ± 3